Loss of formaldehyde: 10 computed examples (gas phase, no zero-point energy; closed-shell steps only)

barrier in kcal/mol
CO[C@H]1C=NO[C@@H]1F → C=O.FC1C=CNO1: 58.4 ± 0.6
C=C(C)/C(N)=C(/C)CO → C=C(C)/C(N)=C/C.C=O: 62.2 ± 0.7
O=[N+]([O-])CO[O-] → C=O.O=NO[O-]: 65.6 ± 2.1
CC(N)=C=CCCO → C=O.CC=C=C(C)N: 91.6 ± 0.6
C[C@H]1OCNCC[C@@H]1CO → C=O.C[C@H]1NCC[C@@H]1CO: 68.4 ± 0.7
C=CCC(N=C)OC → C=CC/C=N/C.C=O: 46.2 ± 0.6
C[C@H]1OCNCC[C@@H]1CO → C=O.CC1CCCNCO1: 94.6 ± 0.7
COCC(SSC)=C(N)N → C=C(SSC)C(N)N.C=O: 53.4 ± 0.7
COCC(=O)CCCO → C=O.CCC(=O)COC: 95.0 ± 0.4
OCC1(CS)CC=CC1 → C=O.SCC1CC=CC1: 92.0 ± 0.6